Lowest calculated barriers found (gas phase, electronic energies; reactants and products apart; closed-shell steps only)

Reactant: FC(F)(F)CN=C=S
Product: FC(F)(F)CC1=NS1
Barrier: 304 ± 9 kJ/mol
Reaction energy: +145 ± 2 kJ/mol

Reactant: FC(F)(F)CN=C=S
Product: F.FC(F)=CN=C=S
Barrier: 322 ± 2 kJ/mol
Reaction energy: +125 ± 2 kJ/mol

Reactant: FC(F)(F)CN=C=S
Product: FC(F)(F)/C=N/C=S
Barrier: 373 ± 2 kJ/mol
Reaction energy: +94 ± 2 kJ/mol

Reactant: FC(F)(F)CN=C=S
Product: FC(F)(F)C1N=C1S
Barrier: 373 ± 2 kJ/mol
Reaction energy: +148 ± 2 kJ/mol

Reactant: FC(F)(F)CN=C=S
Product: FCC(F)(F)N=C=S
Barrier: 381 ± 2 kJ/mol
Reaction energy: +42 ± 2 kJ/mol

Reactant: CCO.CN=C=S
Product: CCO/C(S)=N\C
Barrier: 153 ± 2 kJ/mol
Reaction energy: -8 ± 2 kJ/mol

Reactant: CCO.CN=C=S
Product: C/N=C(/S)C(C)O
Barrier: 323 ± 2 kJ/mol
Reaction energy: -13 ± 2 kJ/mol

Reactant: C#[N+][O-].[SiH3]CN=C=S
Product: [SiH3]C/N=c1\oncs1
Barrier: 57 ± 2 kJ/mol
Reaction energy: -144 ± 2 kJ/mol

Reactant: C#[N+][O-].[SiH3]CN=C=S
Product: C=NO[SiH2]CN=C=S
Barrier: 65 ± 2 kJ/mol
Reaction energy: -249 ± 2 kJ/mol

Reactant: C#[N+][O-].[SiH3]CN=C=S
Product: O/N=C\[SiH2]CN=C=S
Barrier: 106 ± 2 kJ/mol
Reaction energy: -166 ± 2 kJ/mol

Reactant: C#[N+][O-].[SiH3]CN=C=S
Product: [O-]/N=C\N(C#[S+])C[SiH3]
Barrier: 110 ± 3 kJ/mol
Reaction energy: +99 ± 9 kJ/mol

Reactant: C#[N+][O-].[SiH3]CN=C=S
Product: O/N=C\C([SiH3])N=C=S
Barrier: 195 ± 2 kJ/mol
Reaction energy: -141 ± 2 kJ/mol